Easiest reactions found, calculated (electronic energies, gas phase; relative to separate molecules; closed-shell steps only; ±0.6 kcal/mol)

C=C/C=C/[Si](C)(C)C.Cl

| product | barrier (kcal/mol) | reaction energy (kcal/mol) | kind |
|---|---|---|---|
| C[Si](C)(C)C/C=C\CCl | 30.9 | -14.8 | addition |
| C=CC(Cl)C[Si](C)(C)C | 31.1 | -13.9 | addition |
| C/C=C/C(Cl)[Si](C)(C)C | 35.4 | -15.9 | addition |
| C=CCC(Cl)[Si](C)(C)C | 39.5 | -12.8 | addition |
| C[Si](C)(C)C/C=C/CCl | 40.4 | -15.2 | addition |
| C[Si](C)(C)/C=C/CCCl | 44.4 | -14.6 | addition |

* * *

C=C/C=C/c1cccs1.CCO

| product | barrier (kcal/mol) | reaction energy (kcal/mol) | kind |
|---|---|---|---|
| OCCC/C=C\Cc1cccs1 | 64.4 | -14.5 | addition |

* * *

C#C/C=C/C=C.C=P

| product | barrier (kcal/mol) | reaction energy (kcal/mol) | kind |
|---|---|---|---|
| C#CC1C=CCCP1 | 9.0 | -41.4 | [4+2] cycloaddition |
| C#CC1C=CCPC1 | 9.6 | -42.1 | [4+2] cycloaddition |
| C=CC1C=C=CPC1 | 10.4 | -22.8 | [4+2] cycloaddition |
| C=CC1C=C=CCP1 | 13.8 | -23.3 | [4+2] cycloaddition |
| C#CC=C=CCPC | 24.1 | -14.0 | addition |